Calculated barriers (electronic energies, gas phase; relative to separate molecules; closed-shell steps only; machine-learned potential)

**CCC/C(=C\C(C)O)COF**
→ CCC[C@@H](C=O)[C@H](F)[C@@H](C)O: barrier 161 ± 9 kJ/mol
→ CCC/C(C=O)=C\C(C)O.F: barrier 161 ± 3 kJ/mol  (loss of hydrogen fluoride)
→ C=C/C=C(\CCC)COF.O: barrier 281 ± 3 kJ/mol  (loss of water)
→ C/C=C/C(=C\CC)COF.O: barrier 282 ± 3 kJ/mol  (loss of water)

* * *

**CC(=O)OP.N=C1CC1**
→ C=C(OP)OC1(N)CC1: barrier 139 ± 3 kJ/mol  (addition)
→ CC(=O)OPC1(N)CC1: barrier 173 ± 9 kJ/mol  (addition)
→ CC(O)(NC1=CC1)OP: barrier 176 ± 3 kJ/mol  (addition)

* * *

**COc1ccc(N2CC2)cc1**
→ C=C/N=C1/C=CC(OC)=CC1: barrier 275 ± 3 kJ/mol

* * *

**CC([SiH3])OCOCO**
→ CCOCOCO[SiH3]: barrier 197 ± 2 kJ/mol
→ C=O.CC([SiH3])OCO: barrier 205 ± 2 kJ/mol  (loss of formaldehyde)
→ CC[SiH2]OCOCO: barrier 241 ± 2 kJ/mol
→ COC(C)[SiH3].O=CO: barrier 294 ± 2 kJ/mol  (loss of formic acid)